Isomers by computed energy, kJ/mol (gas phase, no zero-point energy; best shapes found; from a machine-learned potential, ±2 kJ/mol)

C=NC(=O)OC(O)Cl  0
CN1OC(Cl)OC1=O  87
CN(OC=O)C(=O)Cl  88

---

CCOCCC(=O)C(C)=O  0
CC(=O)CCOCCC=O  12
C=C(O)C(=O)CCOCC  24

---

CC1(CO)CCCN1  0
CC(C=O)CCCN  22
C=NC(C)(CC)CO  60
C=C(CO)CCCN  72
CC1(CO)C[CH-]C[NH2+]1  297
CC1(CO)[CH-]CC[NH2+]1  297

---

CCCC1=PCCCO1  0
CCCC(=O)P1CCC1  3
CC/C=P\C(=O)CCC  34
CC/C=C(/O)P1CCC1  51
C=CC/P=C(\O)CCC  53

---

CC1CCC(N)=N1  0
CC1CCC(=N)N1  7
CC1CC=C(N)N1  55
C=CCC=C(N)N  110
CC1CC=C([NH-])[NH2+]1  206

---

CCC(C)(F)Cl  0
CC(C)(F)CCl  2
CC(C)(Cl)CF  12
CC(CF)CCl  27